Isomers, calculated energies in kcal/mol (electronic energies, gas phase; best shapes found)

CN[SiH]1CCC(C=S)=C1S < CC[SiH](NC)C(S)=C=C=S < CC[Si@]1(NC)C(=C=S)[C@H]1S
0.0, 27.9 ± 0.7, 29.1 ± 0.7

C=C1CC(=N)C(C)=N1 < C=C1N=C(C)CC1=N < C=C1CC(=N)C(=C)N1 < C=C=NC(=C)C(C)=N < C=C1CC(=[NH2+])C(=C)[N-]1
0.0, 1.2 ± 0.6, 6.6 ± 0.6, 31.4 ± 0.6, 40.1 ± 2.1

C[C@H]1OC(=O)[C@@](C)(Br)O1 < CC(=O)OC(C)(Br)C=O < C=C(Br)C(=O)OC(C)O < C=COC(C)(Br)C(=O)O
0.0, 7.3 ± 0.6, 14.7 ± 0.6, 18.1 ± 0.6

C=NC(CP)C(=C)/C(C)=N\P < C=C1C(=C)N(P)N(C)C1CP < C=C1[C-](C)[N+](=P)N(C)C1CP < C=NN(P)C(=C)/C(C)=C/CP < C=C1C(=C)N([PH-])[NH+](C)C1CP
0.0, 9.6 ± 0.8, 12.2 ± 0.8, 17.0 ± 0.8, 44.4 ± 0.8

C[SiH]1CC=CCO1 < C=C/C=C\O[SiH2]C < C[SiH2]C/C=C\C=O < C[SiH]1C=C[CH-]C[OH+]1
0.0, 21.6 ± 0.5, 36.7 ± 0.5, 67.4 ± 0.5

CC1=NC(F)=CC/[Si]1=N/S < C[C@H]1N=C(F)C=C[Si@@H]1N=S < CC1=NC(F)=CC[SiH]1N=S < CC1=[Si](N=S)CCC(F)=N1 < C=C/C(F)=N\C(C)=[SiH]\N=S
0.0, 1.7 ± 2.1, 4.2 ± 2.1, 15.0 ± 2.1, 39.7 ± 2.2